Computed reactions, easiest found (electronic energies, gas phase; products apart; closed-shell steps only; from a machine-learned potential, ±3 kJ/mol)

From COC(=N)C(C)(C)C(C)=O

| product | barrier (kJ/mol) | reaction energy (kJ/mol) | kind |
|---|---|---|---|
| CC(=O)C(C)(C)C#N.CO | 268 | 55 | loss of methanol |
| C=O.CC(=O)C(C)(C)C=N | 383 | 110 | loss of formaldehyde |
| COC(C)(C)C(=N)C(C)=O | 494 | 53 |  |